Calculated barriers for different R in [R]CC(C)O (loss of acetaldehyde) (electronic energies, gas phase; closed-shell steps only; lowest routes found; from a machine-learned potential)

R = tert-butyl: CC(O)CC(C)(C)C → CC(C)(C)C.CC=O

barrier, kJ/mol
CC(O)CC(C)(C)C → CC(C)(C)C.CC=O: 365 ± 1
CC(O)Cc1cccs1 → CC=O.Cc1cccs1: 375 ± 3
CC(C)O → C.CC=O: 375 ± 1
CC(O)CCc1ccccc1 → CC=O.CCc1ccccc1: 377 ± 2
CC(O)COC(F)(F)F → CC=O.COC(F)(F)F: 407 ± 3